Isomers by computed energy, kcal/mol (electronic energies, gas phase; best shapes found; machine-learned potential, ±0.7 kcal/mol)

C=CC/C(F)=C(/O)C(C)=O < CC(=O)C(=O)[C@]1(F)C[C@@H]1C < CC(=O)[C@]1(O)C[C@H]2C[C@]21F < C=C(O)[C@]1(O)C[C@H]2C[C@]21F
0.0, 1.1, 11.3, 26.2